Easiest reactions found, calculated (gas phase, no zero-point energy; products apart; machine-learned potential)

Start: C#CS/C(=N\C)NCl

| product | barrier (kJ/mol) | reaction energy (kJ/mol) | kind |
|---|---|---|---|
| C=C=S.CN=C=NCl | 151 ± 2 | 27 ± 2 |  |
| C#CS/C(=N\Cl)NC | 165 ± 2 | -23 ± 2 | [1,3] hydrogen shift |
| C#CSN/C(Cl)=N\C | 173 ± 2 | -63 ± 2 |  |
| C#CS.CN=C=NCl | 175 ± 2 | 93 ± 2 |  |
| CN=C=N.S=C=CCl | 233 ± 9 | -77 ± 2 |  |